Calculated reactions (electronic energies, gas phase; relative to separate molecules; closed-shell steps only)

**C=C([SiH2]Cl)C(=O)C(C)O**
  C=C=C(O[SiH2]Cl)C(C)O   barrier 36.3 ± 0.7 kcal/mol  ([1,3] shift of a group)
  CC(=C=O)[SiH2]Cl.CC=O   barrier 57.7 ± 0.6 kcal/mol  (loss of acetaldehyde)
  C=CO.CC(=C=O)[SiH2]Cl   barrier 65.0 ± 0.6 kcal/mol
  C[C@@H]1O[C@@](C)([SiH2]Cl)C1=O   barrier 66.2 ± 0.7 kcal/mol
  C=CC(=O)C(=C)[SiH2]Cl.O   barrier 73.4 ± 0.6 kcal/mol  (loss of water)

**c1c[nH]c(-c2ccco2)c1**
  C1=CC(c2ccco2)=NC1   barrier 49.1 ± 0.7 kcal/mol  ([1,5] hydrogen shift)
  C1=C/C(=C2/CC=CO2)N=C1   barrier 59.5 ± 0.7 kcal/mol  (hydrogen shift)
  O=CC=C=Cc1ccc[nH]1   barrier 86.4 ± 0.7 kcal/mol

**CCC(CF)O/N=C/O**
  CCC(CF)ONC=O   barrier 41.9 ± 0.6 kcal/mol  ([1,3] hydrogen shift)
  C/C=C/CF.O=NCO   barrier 64.5 ± 0.6 kcal/mol
  CCC(O)CF.N#CO   barrier 65.2 ± 0.6 kcal/mol
  CC/C=C\F.O=NCO   barrier 67.4 ± 0.6 kcal/mol
  C=C(CC)O/N=C/O.F   barrier 67.9 ± 0.6 kcal/mol  (loss of hydrogen fluoride)
  CC/C=C/F.O=NCO   barrier 68.0 ± 0.6 kcal/mol
  C/C=C/CF.O/C=N/O   barrier 71.3 ± 0.6 kcal/mol

**C[C@@]12CCC[C@]1(N=O)CC2**
  C=C1CCC/C(=N/O)CC1   barrier 27.3 ± 0.7 kcal/mol
  CC1=CCC/C(=N\O)CC1   barrier 38.6 ± 0.7 kcal/mol
  C1CC2=NOCC(C1)CC2   barrier 63.0 ± 0.7 kcal/mol

**CN(C)c1ccc(C#N)[nH]1**
  CN(C)C1=NC(C#N)C=C1   barrier 48.8 ± 0.7 kcal/mol  ([1,5] hydrogen shift)
  CN1C[C@@]12C=C[C@@H](C#N)N2   barrier 89.7 ± 0.7 kcal/mol

**N[SiH2]C(O)O/C(Cl)=C\C=O**
  N[SiH2]C=O.O=CCC(=O)Cl   barrier 27.7 ± 0.7 kcal/mol
  N[Si@@H]1OC=C[C@@H](Cl)O[C@@H]1O   barrier 28.1 ± 0.7 kcal/mol
  NC(O)[SiH2]O/C(Cl)=C\C=O   barrier 34.7 ± 0.7 kcal/mol

**C#CN(N)C(N)C(C)(C)Br**
  C=C=NN.CC(C)(Br)C=N   barrier 33.5 ± 0.7 kcal/mol
  Br.C#CN(N)C(N)C(=C)C   barrier 49.2 ± 0.7 kcal/mol  (loss of hydrogen bromide)
  C#CNN.CC(C)(Br)C=N   barrier 54.6 ± 0.8 kcal/mol
  C[C@@]1(Br)CC[C]N(N)[C@H]1N   barrier 58.2 ± 0.7 kcal/mol
  C=[C-][N+](=N)C(N)C(C)(C)Br   barrier 60.1 ± 0.7 kcal/mol  ([1,4] hydrogen shift)

**COC(F)N=N.O=C1S[C@@H]2C[C@H]12**
  CO[C@@H](F)/N=[NH+]/C(=O)[C@H]1C[C@H]1[S-]   barrier 22.5 ± 0.8 kcal/mol
  CO/C(F)=N/N[C@]1(O)S[C@@H]2C[C@@H]21   barrier 42.6 ± 0.8 kcal/mol  (addition)
  COC(F)/N=N/SC(=O)C1CC1   barrier 62.1 ± 0.8 kcal/mol

**Fc1ccc(C(Cl)C[S-])cc1**
  FC1=CC2SCC=C2C=C1.[Cl-]   barrier 25.8 ± 0.8 kcal/mol  (loss of chloride)
  FC12C=CC(=CCS1)C=C2.[Cl-]   barrier 58.0 ± 0.9 kcal/mol  (loss of chloride)
  Fc1ccc(SC[CH-]Cl)cc1   barrier 59.3 ± 0.8 kcal/mol  ([1,3] shift of a group)
  C=CCl.Fc1ccc([S-])cc1   barrier 59.3 ± 0.8 kcal/mol

**CON(C)C(C)(C)S**
  C=NC(C)(C)S.CO   barrier 60.2 ± 0.6 kcal/mol  (loss of methanol)
  CC(C)=S.CNOC   barrier 78.2 ± 0.6 kcal/mol

**OCCc1ccc[nH]1**
  OCCC1C=CC=N1   barrier 48.5 ± 0.6 kcal/mol  ([1,5] hydrogen shift)
  OCCC1=NCC=C1   barrier 50.5 ± 0.6 kcal/mol  ([1,5] hydrogen shift)
  C=C1CC=CN1.C=O   barrier 52.0 ± 0.6 kcal/mol  (loss of formaldehyde)
  C=Cc1ccc[nH]1.O   barrier 70.7 ± 0.6 kcal/mol  (loss of water)
  OCCC1=CCC=N1   barrier 81.9 ± 0.6 kcal/mol
  [CH-]1CC2OCCC2=[NH+]1   barrier 82.4 ± 0.6 kcal/mol
  O[C@@H]1C[C@@]12C=CCN2   barrier 88.5 ± 0.6 kcal/mol
  N/C=C\C=C=CCO   barrier 98.8 ± 0.6 kcal/mol

**C=CC1=CC1(O)O**
  CC=C=CC(=O)O   barrier 24.2 ± 0.3 kcal/mol
  C=C/C=C/C(=O)O   barrier 25.4 ± 0.3 kcal/mol
  C=CC(=C)C(=O)O   barrier 26.6 ± 0.3 kcal/mol
  C=CC1=CC1=O.O   barrier 41.8 ± 0.3 kcal/mol  (loss of water)
  OC/C=C1C=C/1O   barrier 71.5 ± 0.3 kcal/mol  ([1,5] shift of a group)